Calculated reaction path (gas phase, electronic energies; ±0.5 kcal/mol)

COc1ccc(C2C=COC2)cc1 → COc1ccc(/C(C)=C/C=O)cc1

Reactant (Å):
O 0.7 2.2 3.0
C 0.4 1.0 3.6
C -0.5 0.3 3.0
C -0.9 0.9 1.7
C -0.2 2.3 1.9
C -0.4 0.2 0.5
C -1.2 -0.0 -0.6
C -0.7 -0.6 -1.8
C 0.6 -1.1 -1.8
O 1.2 -1.7 -2.9
C 0.4 -1.9 -4.0
C 1.4 -0.9 -0.7
C 1.0 -0.3 0.5
H 1.0 0.9 4.5
H -0.8 -0.7 3.4
H -2.0 1.0 1.6
H 0.3 2.7 1.0
H -1.0 3.0 2.2
H -2.2 0.3 -0.6
H -1.3 -0.8 -2.6
H -0.5 -2.5 -3.8
H 1.0 -2.4 -4.7
H 0.1 -0.9 -4.4
H 2.5 -1.3 -0.7
H 1.6 -0.2 1.3

Transition state (Å), 65.0 kcal/mol above it:
O 0.7 2.5 3.5
C 0.4 1.3 3.7
C -0.4 0.4 3.0
C -0.6 1.0 1.7
C -0.7 2.4 1.6
C -0.2 0.2 0.5
C -1.0 0.1 -0.7
C -0.6 -0.6 -1.8
C 0.7 -1.2 -1.8
O 1.2 -1.9 -2.8
C 0.4 -2.1 -3.9
C 1.5 -1.1 -0.7
C 1.1 -0.4 0.5
H 0.9 0.8 4.6
H -0.6 -0.6 3.3
H -1.8 1.4 1.4
H -0.4 2.9 0.7
H -1.2 2.9 2.4
H -2.0 0.5 -0.7
H -1.3 -0.7 -2.6
H -0.6 -2.6 -3.7
H 0.9 -2.7 -4.6
H 0.1 -1.1 -4.4
H 2.5 -1.5 -0.7
H 1.7 -0.3 1.3

Product (Å), at -4.8 kcal/mol:
O -0.7 2.4 4.3
C -0.0 1.5 4.1
C 0.2 0.7 2.8
C -0.2 1.1 1.6
C -0.9 2.4 1.3
C 0.1 0.2 0.4
C -0.7 0.3 -0.7
C -0.5 -0.6 -1.8
C 0.6 -1.4 -1.8
O 0.9 -2.3 -2.8
C 0.1 -2.3 -3.9
C 1.5 -1.4 -0.7
C 1.2 -0.6 0.4
H 0.5 1.0 5.0
H 0.7 -0.2 3.0
H -2.0 2.2 1.3
H -0.6 2.8 0.4
H -0.8 3.1 2.1
H -1.6 0.9 -0.7
H -1.2 -0.5 -2.6
H -0.9 -2.6 -3.6
H 0.5 -3.0 -4.6
H 0.1 -1.3 -4.4
H 2.3 -2.1 -0.7
H 1.9 -0.6 1.3

Bond lengths, start to saddle to product (Å; atoms in order): O1-C5 1.44, 2.28, 2.94; C4-H16 1.09, 1.24, 2.14; C5-H16 2.17, 1.47, 1.09


CON(CCl)C(C)Cl → COC(C)N(Cl)CCl

Reactant (Å):
C 0.2 1.7 -1.7
O 0.4 0.4 -1.1
N 0.2 0.5 0.3
C 1.5 0.1 0.9
Cl 2.2 -1.5 0.5
C -1.0 -0.2 0.6
C -1.1 -1.7 0.4
Cl -1.3 0.1 2.4
H 0.3 1.6 -2.8
H -0.8 2.1 -1.4
H 1.0 2.4 -1.3
H 1.3 0.2 2.0
H 2.2 0.8 0.6
H -1.8 0.3 0.1
H -0.8 -1.9 -0.7
H -2.1 -2.0 0.5
H -0.4 -2.3 1.0

Transition state (Å), 56.9 kcal/mol above it:
C -0.1 1.6 -1.7
O 0.3 0.3 -1.1
N 0.3 0.6 0.7
C 1.5 0.2 1.1
Cl 2.1 -1.5 0.7
C -0.8 -0.2 0.2
C -0.9 -1.7 0.1
Cl -1.2 0.1 2.5
H -0.4 1.3 -2.7
H -0.9 2.1 -1.1
H 0.8 2.2 -1.7
H 1.5 0.3 2.2
H 2.3 0.9 0.7
H -1.7 0.4 -0.0
H -0.4 -2.1 -0.8
H -1.9 -1.9 0.1
H -0.5 -2.1 1.0

Product (Å), at -9.8 kcal/mol:
C -0.5 1.8 -1.3
O -0.3 0.4 -1.2
N 0.3 0.3 1.0
C 1.7 -0.0 0.8
Cl 2.2 -1.7 1.3
C -0.7 -0.2 0.0
C -0.8 -1.6 -0.1
Cl -0.2 0.1 2.6
H -0.3 2.1 -2.3
H -1.6 2.0 -1.1
H 0.1 2.3 -0.6
H 2.3 0.6 1.5
H 1.9 0.1 -0.2
H -1.6 0.3 0.4
H 0.1 -2.1 -0.6
H -1.6 -1.9 -0.8
H -0.9 -2.1 0.8

Bond lengths, start to saddle to product (Å; atoms in order): O2-N3 1.42, 1.76, 2.32; C6-Cl8 1.79, 2.43, 2.65; O2-C6 2.31, 1.73, 1.40; N3-Cl8 2.63, 2.44, 1.72